Calculated reaction path (electronic energies, gas phase; ±0.7 kcal/mol)

NC1=NC(F)=C(F)ONC1S → NC1=N[C@](F)(C(=O)F)N[C@H]1S ([1,3] shift of a group)

Reactant (Å):
N -1.222 -1.383 1.399
C -0.427 -0.734 0.492
N 0.227 -1.446 -0.350
C 1.208 -1.036 -1.206
F 1.493 -1.947 -2.144
C 1.924 0.087 -1.176
F 2.925 0.343 -2.006
O 1.681 1.080 -0.300
N 0.280 1.453 -0.393
C -0.390 0.774 0.700
S -2.036 1.523 0.840
H -1.335 -2.367 1.217
H -2.040 -0.895 1.721
H 0.301 2.446 -0.182
H 0.082 0.967 1.670
H -2.438 1.169 -0.389

Transition state (Å), 10.9 kcal/mol above it:
N -1.286 -1.347 1.288
C -0.433 -0.704 0.456
N 0.290 -1.460 -0.313
C 1.303 -1.110 -1.113
F 1.592 -2.013 -2.046
C 2.058 0.034 -1.063
F 2.949 0.265 -2.036
O 1.835 0.926 -0.205
N 0.098 1.532 -0.497
C -0.439 0.817 0.620
S -2.103 1.513 0.909
H -1.347 -2.344 1.180
H -2.066 -0.845 1.675
H 0.249 2.493 -0.193
H 0.088 1.017 1.558
H -2.555 1.255 -0.326

Product (Å), at -73.2 kcal/mol:
N -1.256 -1.501 1.337
C -0.536 -0.737 0.494
N 0.332 -1.184 -0.340
C 0.894 -0.046 -1.005
F 0.847 -0.230 -2.364
C 2.380 0.084 -0.651
F 3.100 -0.910 -1.153
O 2.862 0.938 0.015
N 0.147 1.115 -0.628
C -0.653 0.768 0.522
S -2.359 1.390 0.498
H -1.227 -2.493 1.189
H -2.106 -1.108 1.702
H 0.719 1.936 -0.497
H -0.247 1.145 1.466
H -2.661 0.862 -0.695

Changing bonds at start, saddle and product (Å; atoms numbered as listed): O8–N9 1.45, 1.86, 2.79; C4–N9 2.78, 2.97, 1.43


CC1=C[C@H](C)[C@@H](C)N1 → CC1=[NH+][C-](C)C(C)C1 (hydrogen shift)

Reactant (Å):
C 1.945 -0.629 -2.153
C 1.055 -0.261 -1.020
C 1.364 0.005 0.256
C 0.119 0.414 1.001
C -0.019 -0.159 2.403
C -0.985 -0.068 0.042
C -2.238 0.780 0.047
N -0.317 -0.071 -1.272
H 1.657 -1.592 -2.577
H 2.978 -0.694 -1.825
H 1.873 0.115 -2.948
H 2.364 0.033 0.659
H 0.074 1.508 1.063
H 0.778 0.202 3.053
H 0.036 -1.247 2.374
H -0.972 0.125 2.853
H -1.235 -1.101 0.324
H -1.997 1.801 -0.240
H -2.688 0.789 1.040
H -2.980 0.394 -0.653
H -0.710 -0.727 -1.932

Transition state (Å), 61.0 kcal/mol above it:
C 1.878 -0.634 -2.218
C 1.036 -0.178 -1.079
C 1.216 -0.342 0.311
C 0.147 0.525 0.969
C -0.094 0.241 2.433
C -0.916 -0.007 0.029
C -2.353 0.403 0.110
N -0.284 0.074 -1.222
H 1.663 -1.673 -2.480
H 2.932 -0.561 -1.966
H 1.703 -0.022 -3.103
H 2.192 -0.512 0.749
H 0.328 1.602 0.806
H 0.769 0.538 3.029
H -0.271 -0.824 2.585
H -0.958 0.792 2.804
H 0.085 -1.235 0.406
H -2.474 1.490 0.063
H -2.783 0.061 1.050
H -2.940 -0.041 -0.695
H -0.773 -0.078 -2.088

Product (Å), at 33.1 kcal/mol:
C 1.755 -0.823 -2.192
C 1.022 -0.109 -1.110
C 1.274 -0.336 0.354
C 0.080 0.367 1.012
C -0.239 -0.077 2.426
C -0.998 0.148 -0.017
C -2.310 0.853 0.011
N -0.323 0.026 -1.184
H 1.693 -1.913 -2.071
H 2.809 -0.555 -2.190
H 1.355 -0.573 -3.175
H 2.242 0.004 0.712
H 0.297 1.452 1.013
H 0.578 0.171 3.104
H -0.399 -1.155 2.459
H -1.139 0.411 2.800
H 1.190 -1.422 0.554
H -2.189 1.945 0.038
H -2.885 0.567 0.890
H -2.912 0.607 -0.865
H -0.802 0.030 -2.072

Changing bonds at start, saddle and product (Å; atoms numbered as listed): C6–H17 1.10, 1.63, 2.75; C3–H17 2.83, 1.44, 1.11